Calculated reactions (gas phase, electronic energies; relative to separate molecules; closed-shell steps only)

Start: C1=C2NOC2=CS1.CSC(Br)=C=S

| product | barrier (kcal/mol) |
|---|---|
| CS/C(Br)=C/SC1SC=C2ON=C21 | 24.6 ± 0.9 |
| CS[C@@]1(Br)C(=S)[C@@H]2S[C@H]1C1=C2NO1 | 30.1 ± 0.9 |


Start: C1CC(N2CCCO2)C1

| product | barrier (kcal/mol) |
|---|---|
| OCCCN=C1CCC1 | 56.8 ± 0.6 |
| [CH-]1CC[NH+](C2CCC2)O1 | 73.9 ± 0.6 |


Start: CC(=C=O)C1CO1.[CH2-][S+](C)C

| product | barrier (kcal/mol) |
|---|---|
| C/C(=C(\[O-])C[S+](C)C)C1CO1 | -0.1 ± 0.8 |
| C[S+](C)C[C@@](C)([C-]=O)[C@H]1CO1 | 30.3 ± 0.8 |
| C=C([O-])C(C)=C=O.C[S+](C)C | 61.2 ± 2.2 |
| C=CC(O)C(C)=C=O.CSC | 70.7 ± 0.8 |


Start: CPC(N)N(S)O/C=C/O

| product | barrier (kcal/mol) |
|---|---|
| CPC(N)N=S.O/C=C/O | 38.6 ± 0.7 |